Calculated reactions and barriers (electronic energies, gas phase; reactants and products apart; ±2 kJ/mol)

C[C:1]([SiH3])([OH:2])[O:3]C=[S:4]>>C(=[O:3])[SH:4].C[C:1]([SiH3])=[O:2]
broken C1–O3, O2–H5; formed S4–H5
barrier 78 kJ/mol   reaction energy +44 kJ/mol

C[C:1](O)([SiH3])[O:2]C=[S:3]>>C[C:1](O)([SiH3])[S:3]C=[O:2]
broken C1–O2; formed C1–S3
barrier 132 kJ/mol   reaction energy -9 kJ/mol

O[C:2]([SiH3])([CH3:1])[O:3]C=[S:4]>>C(=[O:3])[SH:4].O[C:2]([SiH3])=[CH2:1]
broken C1–H5, C2–O3; formed S4–H5
barrier 143 kJ/mol   reaction energy +66 kJ/mol

C[C:1](O)([SiH3:2])[O:3]C=[S:4]>>C(=[O:3])[SH:4].C[C:1](O)=[SiH2:2]
broken C1–O3, Si2–H5; formed S4–H5
barrier 202 kJ/mol   reaction energy +153 kJ/mol

CC(OC=S)([OH:1])[SiH3:2]>>CC1(OC=S)[O:1][SiH2:2]1.[H:3][H:4]
broken O1–H3, Si2–H4; formed O1–Si2, H3–H4
barrier 274 kJ/mol   reaction energy +120 kJ/mol

C/C([NH2:1])=[N:2]/CS.NCN/[N:3]=[CH:4]/Cl>>CC(=[NH:1])[N:2](CS)[CH:4](Cl)[NH:3]NCN
broken N1–H5; formed N2–C4, H5–N3
barrier 162 kJ/mol   reaction energy -39 kJ/mol